Calculated relative energies of isomers, kcal/mol (gas phase, no zero-point energy; best shapes found; machine-learned potential, ±0.6 kcal/mol)

| isomer | energy |
|---|---|
| N/C=C(F)/C(O)=N\N=C=S | 0.0 |
| N[C@H]1C(=S)N=NC(=O)[C@H]1F | 14.7 |
| [NH2+]=CC(F)/C([O-])=N\N=C=S | 24.6 |
| O[C@]12N=NC(=S)[C@H](N1)[C@@H]2F | 26.8 |
| N/C=C1N=N/C(=C/F)OS/1 | 31.3 |

| isomer | energy |
|---|---|
| C#C[C@@H]1CCC[C@H]1NC | 0.0 |
| C=C[C@@H]1[C@@H](C)C(=C)N1C | 0.8 |
| C#C[C@H](C)[C@@H](C=C)NC | 17.4 |
| C#C[C@H](C)[C@H]1[C@@H](C)N1C | 22.3 |

| isomer | energy |
|---|---|
| CC1=CCN(C)C=C1C | 0.0 |
| C=NC[C@H]1C=C(C)[C@@H]1C | 25.2 |
| CC1=C(C)[C@H]2CN(C)[C@@H]12 | 35.6 |

| isomer | energy |
|---|---|
| N#C[C@H]1C=CC[C@H]1O | 0.0 |
| C=CCC(C#N)C=O | 11.6 |
| N#C[C@H]1C[C@@H]2C[C@H]1O2 | 19.0 |
| N=C=C/C=C\CC=O | 30.2 |